[R]C=CC(=O)OC with hydrogen sulfide (addition): calculated barriers for 12 substituents R (gas phase, no zero-point energy; relative to separate molecules; lowest routes found)

R = silyl: COC(=O)/C=C/[SiH3].S → COC(=O)CC([SiH3])S

| R | barrier (eV) | reaction energy (eV) |
|---|---|---|
| fluoro | 2.19 ± 0.02 | -0.88 ± 0.02 |
| difluoromethyl | 2.12 ± 0.03 | -0.96 ± 0.03 |
| allyl | 2.07 ± 0.03 | -0.83 ± 0.03 |
| dihydroxyboryl | 2.05 ± 0.03 | -0.94 ± 0.03 |
| 2-thienyl | 1.90 ± 0.09 | -0.68 ± 0.04 |
| carboxymethyl | 2.07 ± 0.03 | -0.87 ± 0.03 |
| silyl | 2.09 ± 0.02 | -0.83 ± 0.02 |
| H | 2.09 ± 0.02 | -0.93 ± 0.02 |
| acetyl | 2.08 ± 0.03 | -0.96 ± 0.03 |
| methoxy | 1.86 ± 0.03 | -0.71 ± 0.03 |
| 4-methylphenyl | 1.94 ± 0.04 | -0.70 ± 0.04 |
| dimethylamino | 1.18 ± 0.03 | -0.48 ± 0.03 |